Isomers by computed energy, kcal/mol (gas phase, no zero-point energy; best shapes found; from a machine-learned potential, ±0.5 kcal/mol)

isomer,energy
CNC(=S)N(C)C,0.0
CSC(=N)N(C)C,7.0
C/N=C(/NC)SC,9.3
C/N=C(\[S-])[NH+](C)C,19.5

isomer,energy
N=C(C#CBr)CCl,0.0
ClC1(C#CBr)CN1,20.8
ClC12CN1/C2=C/Br,24.6
ClC(Br)=C=C1CN1,25.0
Cl/C([C]Br)=C1\CN1,55.9
ClC12[C-]=C(Br)[NH+]1C2,75.8